Calculated reaction energies (gas phase, no zero-point energy; reactants and products apart; closed-shell steps only; ±0.02 eV)

From C=C(Cl)C(C)F.Cc1[nH+][c-]co1

| product | reaction energy (eV) |
|---|---|
| C[C@H](F)[C@]1(Cl)C[C@@]2(C)N[C][C@@H]1O2 | -1.17 |
| C=C(c1coc(C)n1)C(C)F.Cl | -2.58 |

From CC(Cl)ON(C)C

| product | reaction energy (eV) |
|---|---|
| C=CON(C)C.Cl | +0.96 |
| CC(=O)N(C)C.Cl | -1.80 |
| CN(C)OCCCl | +0.32 |
| C=CCl.CN(C)O | +1.08 |